Calculated reactions and barriers (gas phase, electronic energies; products apart, ions in contact)

C[C@](Cl)(CN)[C@@:2](N)([CH3:1])[Br:3] → CC(Cl)(CN)[C:2](N)=[CH2:1].[BrH:3] (loss of hydrogen bromide): broken C1–H4, C2–Br3; formed Br3–H4; energy change 0.96 ± 0.03 eV; activation energy 0.83 ± 0.03 eV

C[C@](Cl)(CN)[C@:1](C)(N)[Br:2] → CC(Cl)(CN)[C:1](C)=[NH2+].[Br-:2] (dissociation): broken C1–Br2; energy change 0.48 ± 0.03 eV; activation energy 0.93 ± 0.03 eV

C[C@@](N)(Br)[C@@:1](CN)([CH3:2])[Cl:3] → CC(N)(Br)[C:1](CN)=[CH2:2].[ClH:3] (loss of hydrogen chloride): broken C1–Cl3, C2–H4; formed Cl3–H4; energy change 0.86 ± 0.03 eV; activation energy 2.40 ± 0.03 eV

C[C:3](C)(C#[C:4]C)[O:2]C=[CH2:1] → C[C:3](C)=C=[C:4](C)[CH2:1]C=[O:2] ([3,3] sigmatropic shift): broken O2–C3; formed C1–C4; energy change -0.74 ± 0.02 eV; activation energy 1.26 ± 0.02 eV

CC#C[C:3](C)([O:2]C=[CH2:1])[CH3:4] → C([CH3:1])=[O:2].CC#C[C:3](C)=[CH2:4] (loss of acetaldehyde): broken O2–C3, C4–H5; formed C1–H5; energy change 0.19 ± 0.02 eV; activation energy 1.90 ± 0.02 eV

C=[CH:1][O:2][C:3](C)(C)C#[C:4]C → C=[C:1]=[O:2].C[C:3](C)=C=[CH:4]C (loss of ketene): broken C1–H5, O2–C3; formed C4–H5; energy change 0.27 ± 0.02 eV; activation energy 2.05 ± 0.02 eV

CC#CC(C)(C)[O:3][CH:2]=[CH2:1] → CC#CC(C)(C)[OH:3].[CH:1]#[CH:2] (loss of acetylene): broken C1–H4, C2–O3; formed O3–H4; energy change 1.39 ± 0.02 eV; activation energy 3.51 ± 0.02 eV

C=C1[O:1][C:2]12CN2 → C=C([O-:1])[C:2]1=[NH+]C1 (ring opening): broken O1–C2; energy change 0.49 ± 0.09 eV; activation energy 0.75 ± 0.02 eV

C=[C:1]1[O:2][C:3]12N[CH2:4]2 → C=[C:1]1[C:3](=[O:2])N[CH2:4]1 (rearrangement): broken C1–O2, C3–C4; formed C1–C4; energy change -2.56 ± 0.02 eV; activation energy 1.96 ± 0.09 eV

NCC[S:1][C@H:2]([C@H](O)F)[SH:3] → NCC[SH:1].OC(F)[CH:2]=[S:3] (fragmentation): broken S1–C2, S3–H4; formed S1–H4; energy change 1.05 ± 0.03 eV; activation energy 1.90 ± 0.03 eV

NCCS[C@@H](S)[C@H:1]([OH:2])[F:3] → NCCSC(S)[CH:1]=[O:2].[FH:3] (loss of hydrogen fluoride): broken C1–F3, O2–H4; formed F3–H4; energy change 0.54 ± 0.03 eV; activation energy 2.02 ± 0.03 eV

NCCS[C@@H:1](S)[C@H:2](O)[F:3] → NCCS/[C:1](S)=[CH:2]/O.[FH:3] (loss of hydrogen fluoride): broken C1–H4, C2–F3; formed F3–H4; energy change 0.58 ± 0.03 eV; activation energy 2.25 ± 0.03 eV

O[C@H](F)[C@H](S)[S:4][CH2:3][CH2:2][NH2:1] → OC(F)C(S)[SH:4].[NH:1]=[CH:2][CH3:3] (fragmentation): broken N1–H5, C2–H6, C3–S4; formed C3–H6, S4–H5; energy change 0.78 ± 0.03 eV; activation energy 3.08 ± 0.03 eV

NCCS[C@@H:1](S)[C@@H:2](F)[OH:3] → NCCS/[C:1](S)=[CH:2]\F.[OH2:3] (loss of water): broken C1–H4, C2–O3; formed O3–H4; energy change 0.97 ± 0.03 eV; activation energy 3.34 ± 0.03 eV

NCCS[C@@H:1](S)[C@@H:2](F)[OH:3] → F[CH:2]=[O:3].NCCS[CH2:1]S (fragmentation): broken C1–C2, O3–H4; formed C1–H4; energy change 0.46 ± 0.03 eV; activation energy 3.65 ± 0.09 eV